Reactions found by calculation (electronic energies, gas phase; relative to separate molecules; products apart, ions in contact)

O=[C:5]1[C:3]([O:2]C(O)=[O:1])=[CH:4]1>>O=[C:5]([O:1]C(O)=[O:2])[C:3]#[CH:4]
broken O2-C3, C4-C5; formed O1-C5
Ea = 120 ± 1 kJ/mol, ΔE -68 ± 1 kJ/mol

O=C1C=C1[O:3][C:1](=O)[OH:2]>>O=C1C=C1[OH:3].O=[C:1]=[O:2]
broken C1-O3, O2-H4; formed O3-H4
Ea = 166 ± 1 kJ/mol, ΔE -48 ± 1 kJ/mol

---

CC1[C][N:6]=[CH:5]C1.CO[CH:1]([OH:2])[O:3][F:4]>>CC(C#[N:6])C[CH:5]=[O:3].CO[CH:1]=[O:2].[FH:4]
broken C1-O3, O2-H7, O3-F4, C5-N6; formed O3-C5, F4-H7
Ea = 24 ± 9 kJ/mol, ΔE -673 ± 9 kJ/mol

CC1CC=N[C:5]1.CO[CH:1]([OH:2])[O:3][F:4]>>CO[C:1](=[O:2])[OH:3].C[C@H]1CC=N[C@@H:5]1[F:4]
broken C1-H6, O2-H7, O3-F4; formed O3-H6, F4-C5, H7-C5
Ea = 127 ± 10 kJ/mol, ΔE -748 ± 9 kJ/mol

---

CC(C)=NC=[NH:2].O=CC1=C([SH:1])C1>>CC(C)=NC=[NH2+:2].O=CC1=C([S-:1])C1
broken S1-H3; formed H3-N2
Ea = -26 ± 4 kJ/mol, ΔE -43 ± 4 kJ/mol

C[C:3](C)=NC=[NH:4].O=C[C:1]1=[C:2](S)C1>>C[C:3]1(C)N=C[NH:4][C@@:1]2(C=O)C[C@:2]21S
formed C1-N4, C2-C3
Ea = 78 ± 4 kJ/mol, ΔE -260 ± 4 kJ/mol

CC(C)=NC=[NH:2].O=CC1=[C:1](S)C1>>CC(C)=N/C=[NH+:2]\[C:1]1(S)C/C1=C\[O-]
formed C1-N2
Ea = 79 ± 4 kJ/mol, ΔE 49 ± 4 kJ/mol

C[C:3](C)=[N:4]C=N.O=C[C:1]1=C(S)[CH2:2]1>>C[C:3](C)([C:1]1(C=O)C(S)=[CH:2]1)[NH:4]C=N
broken C2-H5; formed C1-C3, H5-N4
Ea = 108 ± 4 kJ/mol, ΔE -114 ± 4 kJ/mol

C[C:2](C)=NC=[NH:3].O=CC1=C(S)[CH2:1]1>>C[C:2](C)(/N=C\[NH2:3])[CH:1]1C(S)=C1C=O
broken C1-H4; formed C1-C2, H4-N3
Ea = 161 ± 4 kJ/mol, ΔE -107 ± 4 kJ/mol

---

O/C=C(\F)[C:2](C[SH:3])=[CH2:1]>>O/C=C(\F)[C:2]1([CH3:1])C[S:3]1
broken S3-H4; formed C1-H4, C2-S3
Ea = 206 ± 9 kJ/mol, ΔE -7 ± 2 kJ/mol

O/[CH:3]=C(\F)C(C[SH:2])=[CH2:1]>>O[CH2:3]C(F)=C1C[S:2][CH2:1]1
broken S2-H4; formed C1-S2, C3-H4
Ea = 217 ± 9 kJ/mol, ΔE 24 ± 2 kJ/mol

C=[C:1](/C(F)=[CH:4]/O)[CH2:2][SH:3]>>C=[C:1]=C(F)[CH2:4]O.[CH2:2]=[S:3]
broken C1-C2, S3-H5; formed C4-H5
Ea = 265 ± 2 kJ/mol, ΔE 209 ± 2 kJ/mol

---

COC(CBr)[NH2:3].N=C1[SiH2][CH:2]=[CH:1]1>>CO[C@H](CBr)[NH:3][C@@H:1]1C(=N)[SiH2][CH2:2]1
broken N3-H4; formed C1-N3, C2-H4
Ea = 187 ± 3 kJ/mol, ΔE -65 ± 3 kJ/mol

COC(CBr)[NH2:3].N=[C:1]1C=C[SiH2:2]1>>COC(CBr)[NH:3][C:1](=N)/C=C\[SiH3:2]
broken C1-Si2, N3-H4; formed C1-N3, Si2-H4
Ea = 218 ± 3 kJ/mol, ΔE -112 ± 3 kJ/mol

---

C/C(NN)=[CH:1]/Br.C=C1[O:2][CH:3]1S>>C/C(=[NH+]\N)[CH2:1]Br.C=C([O-:2])[C:3]S
broken O2-C3, C3-H4; formed C1-H4
Ea = 145 ± 3 kJ/mol, ΔE 101 ± 3 kJ/mol

C/[C:1](NN)=[CH:2]/Br.C=C1OC1[SH:3]>>C=C1O[C@@H]1[S:3][C@H:2](Br)[C@H:1](C)NN
broken S3-H4; formed C1-H4, C2-S3
Ea = 206 ± 3 kJ/mol, ΔE -80 ± 3 kJ/mol